Calculated reactions, lowest barriers found (gas phase, no zero-point energy; products apart; from a machine-learned potential, ±0.6 kcal/mol)

Start: C[C@@H]1CO[C@]1(S)CF

| product | reaction energy (kcal/mol) | barrier (kcal/mol) | kind |
|---|---|---|---|
| CC(CO)C(=S)CF | -9.2 | 38.0 |  |
| CCCOC(=S)CF | -13.3 | 67.7 |  |
| CC1COC1=S.CF | 9.0 | 81.7 | loss of fluoromethane |